[4+2] cycloaddition: 10 computed examples (gas phase, electronic energies; relative to separate molecules; from a machine-learned potential, ±4 kJ/mol)

(reaction energy, barrier; kJ/mol)
C/C=C/CF.C=C(O)C=S | C[C@@H]1CC(O)=CS[C@H]1CF | -145 | 76
C=N/C(Cl)=C\F.Cc1nccn1O | C=N[C@@]1(Cl)[C@@H](F)[C@H]2C=N[C@]1(C)N2O | -71 | 86
C=C1C(=N)P1N.C=C[C@@]12C[C@@H]1O2 | NP1C2=C1NC[C@H]([C@@]13C[C@@H]1O3)C2 | -178 | 111
C#CC(=C)C#C.CC1=C(S)CC1 | C#CC1=C=C[C@@]2(C)CC[C@@]2(S)C1 | -106 | 120
C=C(N)CCCl.C=C1C=CC1=O | N[C@@]1(CCCl)CC2=C[C@@H](C1)C2=O | +45 | 127
Fc1ncon1.N=C=C=C=S | N=C1C(=C=S)C2N=C(F)N1O2 | +20 | 128
C=NN=C=CN.Oc1ncco1 | NC=C=NN1C[C@@]2(O)N=C[C@@H]1O2 | -26 | 129
Fc1ncon1.N=C=C=C=S | N=C=C1C(=S)N2OC1N=C2F | +40 | 133
Fc1ncon1.N=C=C=C=S | N=C1C#CSC2(F)N=CON12 | +136 | 153
Fc1ncon1.N=C=C=C=S | FC12N=CON1C(=S)C#CN2 | +156 | 228